Lowest calculated barriers found (electronic energies, gas phase; relative to separate molecules; products apart, ions in contact; closed-shell steps only; machine-learned potential)

product, barrier, reaction energy (kcal/mol)

From C/C(=C/SC(C)C)C(C)S
C=CC.C[C@H](S)[C@H](C)C=S	50 ± 1	27 ± 1  (loss of propene)
C=CC.C[C@@H](C=S)[C@H](C)S	54 ± 1	27 ± 1  (loss of propene)
CC(C)SC[C@]1(C)S[C@@H]1C	57 ± 1	-3 ± 1

---

From C=NOC#CC1CCO1
C#N.O=C=CC1CCO1	9 ± 1	-62 ± 1  (loss of hydrogen cyanide)
C=NC(=C=O)C1CCO1	17 ± 2	-62 ± 1  ([1,3] shift of a group)
C=NOC1=C=CCCO1	48 ± 1	-14 ± 1  ([1,3] shift of a group)
C=NOC=C=CCC=O	58 ± 1	-30 ± 1

---

From ClP1C[C@H]2C[C@@]2(Cl)O1
C=C1OP(Cl)CC1Cl	53 ± 2	-9 ± 1
C=C1CP(Cl)OC1Cl	69 ± 1	-10 ± 1
CC1(Cl)C=CP(Cl)O1	72 ± 1	-15 ± 1
OP(Cl)CC1C=C1Cl	83 ± 1	35 ± 1
O[C@]1(Cl)C[C@@H]1/C=P\Cl	83 ± 1	28 ± 1
ClC1=CCCP(Cl)O1	90 ± 1	-11 ± 1
CC(/C=P\Cl)C(=O)Cl	93 ± 1	2 ± 1

---

From C[C@H](C(=S)CBr)[C@H](O)N=S
C/C=C(/CBr)SS/N=C\O	7 ± 2	-26 ± 2  ([3,3] sigmatropic shift)
CC1C(O)N=S2SC12CBr	10 ± 2	-17 ± 2
C/C=C(\S)CBr.O=CN=S	38 ± 2	20 ± 2

---

From CC(C)[C@H](C)[C@H]1CN1
[CH2-]/[NH+]=C/C(C)C(C)C	48 ± 1	24 ± 1  (ring opening)
[CH2-]/[NH+]=C\C(C)C(C)C	51 ± 1	21 ± 1  (ring opening)
CC(=N)C(C)C(C)C	65 ± 2	-21 ± 1
C/C(=C\CN)C(C)C	72 ± 1	-10 ± 1

---

From C[C-]1[S+]2N(C)C12Br.NSCCN1NO1
C[C-]1[S+]2N(C)C12N[N+](=O)CCSN.[Br-]	31 ± 2	-26 ± 1

---

From C=CSN1CS1.OC1(F)CPC1
C=CSN1CS1.F.O=C1CPC1	27 ± 1	7 ± 1  (loss of hydrogen fluoride)
OC1(F)CP(CCSN2CS2)C1	37 ± 1	-27 ± 1  (addition)
C=CSN1CS1.CPCC(=O)F	53 ± 1	-17 ± 1

---

From C/C=C/NC(C)C1CC1
C=CC1CC1.CCC=N	56 ± 1	17 ± 1
CC/C=N/C(C)C1CC1	64 ± 1	-5 ± 1  ([1,3] hydrogen shift)
C[C@H]1CN[C@H](C)C12CC2	111 ± 1	-13 ± 1